Calculated reactions (gas phase, no zero-point energy; closed-shell steps only)

reactant: O=c1ccn(-c2cccs2)cc1
product: C#C.O=C=C/C=N/c1cccs1
barrier: 93.0 ± 0.8 kcal/mol

* * *

reactant: CC(=O)Nn1ccc(=O)cc1
product: CC(=N)OC1C=NC=CC1=O
barrier: 61.5 ± 0.9 kcal/mol

reactant: CC(=O)Nn1ccc(=O)cc1
product: CC(=N)O.O=C1C=C=NC=C1
barrier: 79.3 ± 0.9 kcal/mol

reactant: CC(=O)Nn1ccc(=O)cc1
product: CC(=O)/N=[N+]1\C=CC([O-])=CC1
barrier: 87.9 ± 2.1 kcal/mol

reactant: CC(=O)Nn1ccc(=O)cc1
product: C#C.CC(=O)N/N=C/C=C=O
barrier: 91.0 ± 0.8 kcal/mol

reactant: CC(=O)Nn1ccc(=O)cc1
product: CC(N)=O.O=C1C=C=NC=C1
barrier: 99.7 ± 0.8 kcal/mol

* * *

reactant: O=c1ccn(Oc2ccccc2)cc1
product: O=C1C=CC=C[C@H]1[C@@H]1C=NC=CC1=O
barrier: 25.9 ± 1.0 kcal/mol

* * *

reactant: COc1ccc(-n2ccc(=O)cc2)cc1
product: C=O.O=c1ccn(-c2ccccc2)cc1
barrier: 108.8 ± 1.1 kcal/mol